[1,4] shift of a group: 5 computed examples (gas phase, no zero-point energy; closed-shell steps only; from a machine-learned potential)

barrier, reaction energy in kJ/mol
COC1=NC=NSN1 | C[S+]1N=CN=C([O-])N1 | 272 ± 9 | +7 ± 2
C#CC/N=C(/[O-])O | [CH-]=C(O)CN=C=O | 151 ± 2 | +83 ± 2
C=C/N=N\S | [N-]=[N+]=CCS | 117 ± 1 | -42 ± 2
O=C=C=NC(Br)=C=O | O=C(Br)C#[N+]C#C[O-] | 107 ± 2 | -10 ± 2
C=C(C)SOS | CC(CS)=S=O | 92 ± 9 | -107 ± 2